Loss of hydrogen bromide, calculated barrier (gas phase, no zero-point energy; closed-shell steps only; ±0.7 kcal/mol)

(barrier; kcal/mol)
- CC/C(OC)=C(\N)Br → Br.CCC(=C=N)OC: 39
- SCOC1(Br)CCC=N1 → Br.SCOC1=NC=CC1: 24
- N[C@H]1OC[C@@]1(Br)CCC=O → Br.NC1OC=C1CCC=O: 64
- C/C=N/C(Br)=C(C)C → Br.C=CN=C=C(C)C: 64
- COCCC(C)(Br)/C=C/S → Br.COCC/C(C)=C/C=S: 34
- CO/C(F)=C(/N)Br → Br.COC(F)=C=N: 45
- CC(Br)(C=S)/C(=C\O)CO → Br.C/C(C=S)=C(/C=O)CO: 14
- C=C(Br)C[Si](N)(CC)CP → Br.C#CC[Si](N)(CC)CP: 52
- COCCC(C)(Br)/C=C/S → Br.COCC/C(C)=C\C=S: 37
- C[C@]1(N=C=C=O)C[C@]1(O)Br → Br.CC1(N=C=C=O)CC1=O: 45